[1,2] hydrogen shift, calculated barrier and reaction energy (gas phase, no zero-point energy; closed-shell steps only)

(barrier, reaction energy; kcal/mol)
S=CC1C2=CPN1BN2>>S=CC1C2=[NH+]BN1[P-]C2  33.1 ± 2.1  -10.8 ± 2.1
CCC(C)OO>>CCC(C)[OH+][O-]  50.0 ± 0.2  41.1 ± 0.2
C/C=N\CC(=O)CCCl>>C/C=[NH+]\C=C(/[O-])CCCl  63.1 ± 0.6  7.5 ± 0.6
N/C=C1\CNC1F>>N[C][C@@H]1CN[C@@H]1F  63.7 ± 0.5  31.1 ± 0.5
CC/N=C1/CCCC(O)C1=O>>C/C=[NH+]/C1=C([O-])C(O)CCC1  63.8 ± 0.8  7.5 ± 0.8
CC1(N)NN=C1CO>>CC1(N)N=[NH+][C-]1CO  71.5 ± 0.6  29.7 ± 0.6
C=NNC(C)(C)N(C)C>>C=[NH+][N-]C(C)(C)N(C)C  71.9 ± 0.7  17.0 ± 0.6
C=NCC(CNC)N(C)C>>C=[NH+][CH-]C(CNC)N(C)C  72.2 ± 0.7  27.5 ± 0.7
C#C[C@@]1(O)C=NO[C@H]1N>>C#C[C@@]1(O)[C]NO[C@H]1N  75.2 ± 0.6  35.2 ± 0.6
CCN/C=N/C(C)(N)CC#N>>CCN[C]NC(C)(N)CC#N  78.2 ± 0.8  23.1 ± 0.8
C=C(C)N(N)C(Br)CN>>C=C(C)[NH+](N)[C-](Br)CN  85.5 ± 0.6  55.7 ± 0.6
CO[C@@H](C)[C@](Cl)(C[SiH3])[C@@H](C)S>>[CH2-][OH+][C@@H](C)[C@](Cl)(C[SiH3])[C@@H](C)S  94.6 ± 0.8  81.1 ± 0.8